Isomers by computed energy, kcal/mol (electronic energies, gas phase; best shapes found; from a machine-learned potential, ±0.4 kcal/mol)

| isomer | energy |
|---|---|
| CO/C=N/CC(N)=O | 0.0 |
| CO[C@@H]1N[C@H]1C(N)=O | 18.8 |
| CO/C=[NH+]/C=C(/N)[O-] | 32.7 |

| isomer | energy |
|---|---|
| CCC(=N)CC | 0.0 |
| CCCC(C)=N | 0.2 |
| C/C=N/CCC | 7.1 |
| CC/C=N/CC | 7.4 |
| C/C=C\C(C)N | 9.6 |
| C=CC(N)CC | 10.4 |
| CC(N)C1CC1 | 15.5 |
| CC[C@@H]1N[C@H]1C | 18.0 |